[R]C(C=C)SC#N ([1,3] shift of a group): computed barriers for 6 substituents R (gas phase, no zero-point energy; closed-shell steps only; lowest routes found)

R = fluoro: C=CC(F)SC#N → C=CC(F)N=C=S

| R | barrier (kJ/mol) | reaction energy (kJ/mol) |
|---|---|---|
| trifluoromethoxy | 200 ± 3 | -28 ± 3 |
| fluoro | 221 ± 9 | -27 ± 2 |
| chloromethyl | 225 ± 9 | -16 ± 2 |
| dihydroxyboryl | 235 ± 3 | -10 ± 3 |
| cyanomethyl | 240 ± 9 | -17 ± 3 |
| formyl | 246 ± 9 | -21 ± 2 |